Calculated barriers for different R in [R]C=CN(C)C with hydroxyborane (addition) (electronic energies, gas phase; relative to separate molecules; lowest routes found; ±3 kJ/mol)

R = propynyl: BO.CC#C/C=C/N(C)C → CC#CCC(BO)N(C)C

| R | barrier (kJ/mol) | reaction energy (kJ/mol) |
|---|---|---|
| methoxy | 74 | -121 |
| fluoro | 79 | -133 |
| aminomethyl | 79 | -109 |
| H | 102 | -121 |
| propynyl | 111 | -101 |